Computed reactions, easiest found (electronic energies, gas phase; products apart; closed-shell steps only; ±0.6 kcal/mol)

Reactions of NC(=O)/C(Br)=C1/CCO1
→ N=C(O)/C(Br)=C1/CCO1: barrier 46.2 kcal/mol; energy change 12.9 kcal/mol
→ Br/C=C1\CCO1.N=C=O: barrier 71.0 kcal/mol; energy change 19.6 kcal/mol
→ C=C=C(Br)C(N)=O.C=O: barrier 78.6 kcal/mol; energy change 29.7 kcal/mol
→ NC(=O)/C(Br)=C/CC=O: barrier 102.6 kcal/mol; energy change -14.7 kcal/mol

Reactions of C[C@H](CN)C[C@@H]1[BH2-][NH2+]1
→ [BH3-]/[NH+]=C/CC(C)CN: barrier 73.5 kcal/mol; energy change 2.2 kcal/mol